Calculated reactions, lowest barriers found (electronic energies, gas phase; products apart; closed-shell steps only)

From C=Cc1cccnc1OS(C)(=O)=O
- CS(=O)(=O)C/C=C1/C=CC=NC1=O: barrier 52.4 ± 0.9 kcal/mol, energy change 13.7 ± 0.9 kcal/mol
- C=Cc1cccnc1OS(=C)(=O)O: barrier 73.3 ± 0.9 kcal/mol, energy change 41.9 ± 0.9 kcal/mol


From COOc1ncccc1C=O
- COC1(C=O)C=CC=NC1=O: barrier 22.9 ± 2.1 kcal/mol, energy change -30.5 ± 0.8 kcal/mol
- C=O.O=CC1C=CC=NC1=O: barrier 25.6 ± 0.8 kcal/mol, energy change -23.4 ± 0.8 kcal/mol
- C=O.O=Cc1ccc[nH]c1=O: barrier 25.8 ± 0.9 kcal/mol, energy change -52.9 ± 0.8 kcal/mol


From [N-]=[N+]=NC(=O)c1ccccn1
- c1ccc(-c2nnno2)nc1: barrier 19.4 ± 0.8 kcal/mol, energy change 12.9 ± 0.8 kcal/mol
- N#N.O=C=Nc1ccccn1: barrier 30.7 ± 0.8 kcal/mol, energy change -59.5 ± 0.8 kcal/mol
- [N-]=[N+]=NC1C=CC=NC1=C=O: barrier 58.4 ± 0.8 kcal/mol, energy change 47.5 ± 0.8 kcal/mol


From NC(=O)c1cccnc1O
- NC(=O)c1ccc[nH]c1=O: barrier 34.0 ± 0.7 kcal/mol, energy change -3.6 ± 0.7 kcal/mol
- N=C=O.Oc1ccccn1: barrier 81.4 ± 0.7 kcal/mol, energy change 19.5 ± 0.7 kcal/mol


From OB(O)c1cccnc1
- OB(O)N1C=C=CC=C1: barrier 95.0 ± 0.6 kcal/mol, energy change 44.2 ± 0.6 kcal/mol
- OB1OC12C=CCN=C2: barrier 95.0 ± 0.7 kcal/mol, energy change 62.5 ± 0.6 kcal/mol
- [O-]B(O)C1=CCC=[N+]=C1: barrier 108.4 ± 0.7 kcal/mol, energy change 83.9 ± 2.1 kcal/mol


From FCc1ncccc1-c1ccccc1
- FC[C@@]12N=CC=CC1=C1C=CC=C[C@H]12: barrier 74.0 ± 1.0 kcal/mol, energy change 70.0 ± 1.0 kcal/mol
- C=c1nccc/c1=C1\C=CC=CC1F: barrier 75.1 ± 1.0 kcal/mol, energy change 50.6 ± 1.0 kcal/mol


From Cc1cccnc1CC#N
- C=C1N=CC=CC1(C)C#N: barrier 100.7 ± 0.8 kcal/mol, energy change 33.2 ± 0.7 kcal/mol


From [SiH3]c1cccnc1-c1ccncc1
- C1=NC2C=C(C1)c1ncccc1[SiH2]2: barrier 70.0 ± 0.9 kcal/mol, energy change 47.8 ± 0.9 kcal/mol


From C[Si](C)(C)c1ncccc1CF
- CF.C[Si]1(C)CC2=CC=CN=C21: barrier 120.4 ± 2.2 kcal/mol, energy change 27.9 ± 0.8 kcal/mol


From O=P(O)(O)c1ncccc1S
- OP(O)(O)=C1N=CC=CC1=S: barrier 13.0 ± 0.8 kcal/mol, energy change 10.5 ± 0.8 kcal/mol


From N#Cc1ncccc1CCl
- C=C1C=CC(Cl)N=C1C#N: barrier 71.2 ± 0.7 kcal/mol, energy change 27.2 ± 0.7 kcal/mol
- N#CC1=NCC=C/C1=C\Cl: barrier 91.6 ± 0.7 kcal/mol, energy change 25.9 ± 0.7 kcal/mol


From CC(C)c1cccnc1N[N+](=O)[O-]
- CC(C)c1cccnc1/N=[N+](\[O-])O: barrier 40.8 ± 0.9 kcal/mol, energy change 11.2 ± 0.9 kcal/mol
- CC(C)C1(ON=O)C=CC=NC1=N: barrier 46.9 ± 1.0 kcal/mol, energy change 15.4 ± 0.9 kcal/mol
- CC(C)c1cccnc1O[N+](=N)[O-]: barrier 58.2 ± 1.0 kcal/mol, energy change 15.5 ± 0.9 kcal/mol